Reactions found by calculation (gas phase, no zero-point energy; products apart; closed-shell steps only; ±0.7 kcal/mol)

C=C(C)C1=C[CH2:1]CS1(=O)=[O:2]>>C=C(C)C1=S(=O)([OH:2])C[CH:1]=C1
broken C1–H3; formed O2–H3
barrier 62.0 kcal/mol, energy change 43.9 kcal/mol

C=C(C)[C:3]1=C[CH2:2][CH2:1][S:4]1(=O)=[O:5]>>C=C(C)[C:3]1(/C=[CH:2]\[CH3:1])[S:4](=O)[O:5]1
broken C1–S4, C2–H6; formed C1–H6, C3–O5
barrier 92.1 kcal/mol, energy change 27.5 kcal/mol

C[C:1](=O)[N:2](C)[CH2:3][CH2:4]C#[CH:5]>>C[C:1](=O)[CH:5]=C=[CH2:4].C[N:2]=[CH2:3]
broken C1–N2, C3–C4; formed C1–C5
barrier 60.0 kcal/mol, energy change 30.1 kcal/mol

CN(C[CH2:3]C#[CH:4])[C:1](C)=[O:2]>>CN1C[CH:3]=C=[CH:4][C:1]1(C)[OH:2]
broken C3–H5; formed C1–C4, O2–H5
barrier 60.4 kcal/mol, energy change 35.9 kcal/mol

C#CCC[N:2](C)C(=O)[CH3:1]>>C#CCC[NH+:2](C)C([O-])=[CH2:1]
broken C1–H3; formed N2–H3
barrier 73.4 kcal/mol, energy change 37.2 kcal/mol

CN(C[CH2:3]C#[CH:4])[C:1](C)=[O:2]>>CN1C[CH:3]=C=[CH:4][O:2][CH:1]1C
broken C3–H5; formed C1–H5, O2–C4
barrier 78.1 kcal/mol, energy change 34.6 kcal/mol

C#CCC[N:2]([C:1](C)=O)[CH3:3]>>C#CCC[N:2]=[CH2:3].C[CH:1]=O
broken C1–N2, C3–H4; formed C1–H4
barrier 93.0 kcal/mol, energy change 38.3 kcal/mol